Easiest reactions found, calculated (gas phase, no zero-point energy; products apart, ions in contact; closed-shell steps only)

reactant: N[C@]1(C=O)O[C@H](CCCl)CS1
product: N=C(C=O)OC(CS)CCCl
barrier: 49.4 ± 0.8 kcal/mol
reaction energy: 9.9 ± 0.8 kcal/mol

reactant: N[C@]1(C=O)O[C@H](CCCl)CS1
product: N=C(C=O)SCC(O)CCCl
barrier: 51.6 ± 0.8 kcal/mol
reaction energy: 8.2 ± 0.8 kcal/mol

reactant: N[C@]1(C=O)O[C@H](CCCl)CS1
product: N/C(=C/O)OC(C=S)CCCl
barrier: 52.7 ± 0.8 kcal/mol
reaction energy: 31.3 ± 0.8 kcal/mol

reactant: N[C@]1(C=O)O[C@H](CCCl)CS1
product: N/C(=C/O)SCC(=O)CCCl
barrier: 58.8 ± 0.8 kcal/mol
reaction energy: 7.7 ± 0.8 kcal/mol

reactant: N[C@]1(C=O)O[C@H](CCCl)CS1
product: N[C]SCC(O)CCCl.[C-]#[O+]
barrier: 71.8 ± 0.8 kcal/mol
reaction energy: 35.7 ± 0.8 kcal/mol

---

reactant: O=C(Br)C1CC=CC1
product: Br.O=C=C1CC=CC1
barrier: 40.3 ± 0.6 kcal/mol
reaction energy: 31.6 ± 0.6 kcal/mol

reactant: O=C(Br)C1CC=CC1
product: C=CC1CC=C(Br)O1
barrier: 68.4 ± 0.6 kcal/mol
reaction energy: 29.7 ± 0.6 kcal/mol

reactant: O=C(Br)C1CC=CC1
product: C1=CCC=C1.O=CBr
barrier: 72.9 ± 0.6 kcal/mol
reaction energy: 27.5 ± 0.6 kcal/mol

reactant: O=C(Br)C1CC=CC1
product: O[C@@]1(Br)[C@H]2C=C[C@@H]1C2
barrier: 78.5 ± 0.6 kcal/mol
reaction energy: 41.3 ± 0.6 kcal/mol

reactant: O=C(Br)C1CC=CC1
product: OC(Br)=C1CC=CC1
barrier: 79.4 ± 0.6 kcal/mol
reaction energy: 17.4 ± 0.6 kcal/mol

---

reactant: C=C=C=N/N=C(/O)N=O
product: C=C=C=NNC(=O)N=O
barrier: 36.7 ± 2.1 kcal/mol
reaction energy: -14.3 ± 2.1 kcal/mol

reactant: C=C=C=N/N=C(/O)N=O
product: C=C=C=NN=C=O.N=O
barrier: 38.8 ± 2.1 kcal/mol
reaction energy: 8.7 ± 2.1 kcal/mol

---

reactant: C/C=C(C)/C=C/CSC=O
product: C=CC(OC=S)/C(C)=C/C
barrier: 45.2 ± 0.7 kcal/mol
reaction energy: 16.9 ± 0.7 kcal/mol

reactant: C/C=C(C)/C=C/CSC=O
product: CC1=C[C@H](CSC=O)[C@H]1C
barrier: 46.9 ± 0.7 kcal/mol
reaction energy: 8.2 ± 0.7 kcal/mol

reactant: C/C=C(C)/C=C/CSC=O
product: C/C=C(C)/C=C/C=S.[C-]#[O+].[H][H]
barrier: 68.8 ± 0.7 kcal/mol
reaction energy: 34.8 ± 0.7 kcal/mol

reactant: C/C=C(C)/C=C/CSC=O
product: C=C=C/C(C)=C/C.OC=S
barrier: 73.0 ± 0.7 kcal/mol
reaction energy: 38.2 ± 0.7 kcal/mol

---

reactant: CNNC(C)(C)OCCN
product: C=CN.CNNC(C)(C)O
barrier: 77.0 ± 0.7 kcal/mol
reaction energy: 9.0 ± 0.7 kcal/mol

reactant: CNNC(C)(C)OCCN
product: C.CN/N=C(\C)OCCN
barrier: 87.4 ± 0.7 kcal/mol
reaction energy: 5.1 ± 0.7 kcal/mol

reactant: CNNC(C)(C)OCCN
product: C.CN/N=C(/C)OCCN
barrier: 96.3 ± 0.7 kcal/mol
reaction energy: 6.5 ± 0.7 kcal/mol

---

reactant: CC1=C=CNC=C1CO
product: C#C/C(C)=C(\C=N)CO
barrier: 28.9 ± 0.6 kcal/mol
reaction energy: -0.8 ± 0.6 kcal/mol

reactant: CC1=C=CNC=C1CO
product: Cc1c[c-][nH+]cc1CO
barrier: 63.1 ± 0.7 kcal/mol
reaction energy: -13.7 ± 0.6 kcal/mol

reactant: CC1=C=CNC=C1CO
product: Cc1ccncc1CO
barrier: 78.3 ± 0.7 kcal/mol
reaction energy: -57.2 ± 0.6 kcal/mol

reactant: CC1=C=CNC=C1CO
product: CC1=C(CO)CNC#C1
barrier: 87.1 ± 0.7 kcal/mol
reaction energy: 39.1 ± 0.7 kcal/mol

---

reactant: N#CCCC(=N)[O-]
product: N#C[CH-]CC(N)=O
barrier: 18.9 ± 0.5 kcal/mol
reaction energy: 12.9 ± 0.5 kcal/mol

reactant: N#CCCC(=N)[O-]
product: N#CC/C=C(/N)[O-]
barrier: 55.9 ± 0.5 kcal/mol
reaction energy: 12.7 ± 0.5 kcal/mol

reactant: N#CCCC(=N)[O-]
product: N#CC/C=C(/[NH-])O
barrier: 56.0 ± 0.5 kcal/mol
reaction energy: 28.1 ± 0.5 kcal/mol

reactant: N#CCCC(=N)[O-]
product: CC#N.[O-]C1=NC1
barrier: 78.6 ± 0.5 kcal/mol
reaction energy: 40.3 ± 0.5 kcal/mol

---

reactant: CC[C@H]1C=C(Cl)[C@@]1(C)F
product: CC/C=C\C(Cl)=C(/C)F
barrier: 37.8 ± 0.6 kcal/mol
reaction energy: -3.0 ± 0.6 kcal/mol

reactant: CC[C@H]1C=C(Cl)[C@@]1(C)F
product: C[C@H]1[C@@H]2[C@H]1[C@](C)(F)[C@H]2Cl
barrier: 81.3 ± 2.1 kcal/mol
reaction energy: 5.9 ± 0.6 kcal/mol

reactant: CC[C@H]1C=C(Cl)[C@@]1(C)F
product: CC[C@H]1C[C@]2(Cl)C[C@]12F
barrier: 88.2 ± 2.1 kcal/mol
reaction energy: 12.9 ± 0.6 kcal/mol